Lowest calculated barriers found (electronic energies, gas phase; relative to separate molecules; machine-learned potential, ±4 kJ/mol)

reaction, reaction energy, barrier (kJ/mol)
O=C(S)CCO.OCPNCS >> OCCC(S)OP(CO)NCS  -79  215